Loss of ammonia: 14 computed examples (gas phase, no zero-point energy; products apart; closed-shell steps only; machine-learned potential, ±0.6 kcal/mol)

barrier, reaction energy in kcal/mol
CCC(/C=C/S)CN>>C=C(/C=C/S)CC.N  68.4  +10.0
NC1CC=CCC1>>C1=CCCC=C1.N  63.6  +14.0
C[C@]1([C@H](N)O)N=CN2O[C@H]21>>C[C@]1(C=O)N=CN2O[C@H]21.N  47.2  +15.8
C=C1/C(=N\C)N(N)C1C>>C=C1C(C)=N/C1=N/C.N  65.9  -3.4
CPO[C@](C)(O)[C@@](C)(N)O>>CPOC(C)(O)C(C)=O.N  35.8  +8.5
C[C@H](Cl)[C@](N)(O)P>>CC(Cl)C(=O)P.N  38.3  +9.3
CCC(C)(N)C(N)N>>CCC(C)(N)C=N.N  54.2  +12.9
NC[C@H]1C=CCC[C@H]1S>>C=C1C=CCCC1S.N  64.1  +9.2
CC(=S)C=C=NC(N)O>>CC(=S)C=C=NC=O.N  39.8  +10.2
N/N=C/C1CNCS1>>N.N#CC1CNCS1  64.5  -17.2
NC(O)(CCCl)C1=CCN1>>N.O=C(CCCl)C1=CCN1  39.5  +8.9
C=C(/N=C\SCC)C(C)N>>C=CC(=C)/N=C\SCC.N  71.8  +13.8
CCC(C)(N)CS>>CC/C(C)=C/S.N  66.4  +14.1
CC(N)(N)NN>>C/C(N)=N/N.N  52.1  +0.9